Computed reactions and their energies (electronic energies, gas phase; reactants and products apart; closed-shell steps only; machine-learned potential)

FB(F)F.N#CB(O)O

| product | reaction energy (kJ/mol) | kind |
|---|---|---|
| F.N#CB(O)OB(F)F | 37 ± 3 |  |
| OB(O)F.[C-]#[N+]B(F)F | 34 ± 3 |  |
| OB(O)/C(F)=N/B(F)F | 81 ± 3 |  |

CN(C)SCC(=O)N(C)C

| product | reaction energy (kJ/mol) | kind |
|---|---|---|
| C=S.CN(C)C(=O)N(C)C | 53 ± 3 |  |
| CN(C)S/C=C(\[O-])[NH+](C)C | 129 ± 3 | [1,3] hydrogen shift |
| CN(C)S/C=C(/[O-])[NH+](C)C | 101 ± 3 | [1,3] hydrogen shift |
| CN1CC(O)(N(C)C)CS1 | 36 ± 3 |  |

NC[C@H]1NN[C@@H](O)[C@@H](O)O1

| product | reaction energy (kJ/mol) | kind |
|---|---|---|
| NC/C=N/NC(O)C(O)O | 20 ± 3 |  |
| NC[C@@H](NN)O[C@H](O)C=O | 67 ± 3 |  |
| NC[C@H]1NN=C[C@@H](O)O1.O | 49 ± 3 | loss of water |
| [NH3+]C[C-]1NN[C@@H](O)[C@@H](O)O1 | 312 ± 3 | [1,3] hydrogen shift |
| NC[C@H]1N[N-][C@@H]([OH2+])[C@@H](O)O1 | 298 ± 3 | [1,3] hydrogen shift |

C=C(SC)C(N)O

| product | reaction energy (kJ/mol) | kind |
|---|---|---|
| C=C(C=O)SC.N | 28 ± 2 | loss of ammonia |
| C=C(C=N)SC.O | 47 ± 2 | loss of water |
| CS[C@]1(C)O[C@H]1N | 34 ± 2 |  |
| [CH-]=C([SH+]C)C(N)O | 329 ± 2 | [1,3] hydrogen shift |

CC1(C)CCC(O)(O)CC1Br

| product | reaction energy (kJ/mol) | kind |
|---|---|---|
| CC1(C)CCC(=O)CC1Br.O | 44 ± 3 | loss of water |
| CC1(C)CCC(O)=CC1Br.O | 76 ± 3 | loss of water |
| CC1(C)CC=C(O)CC1Br.O | 81 ± 3 | loss of water |
| CC(Br)C(C)(C)CCC(=O)O | -4 ± 3 |  |
| CCC(C)(C)C(Br)CC(=O)O | 1 ± 3 |  |

S=C=C1C=CCNC1

| product | reaction energy (kJ/mol) | kind |
|---|---|---|
| S=C1C2=CC1CNC2 | 231 ± 2 | ring closure (ring of 4) |
| C=NCCC=C=C=S | 119 ± 2 |  |
| S=CC1=CC=CNC1 | -66 ± 2 | [1,5] hydrogen shift |

N#Cc1ccc(N)cc1.O=[O+][O-]

| product | reaction energy (kJ/mol) | kind |
|---|---|---|
| N#C[C@]12C=CC(N)=C[C@H]1OOO2 | -68 ± 4 | [3+2] cycloaddition |
| Nc1ccc(C2=NOOO2)cc1 | -81 ± 4 | [3+2] cycloaddition |
| N#Cc1ccc(N)c(OOO)c1 | -187 ± 4 | addition |
| N#Cc1ccc(N)cc1OOO | -187 ± 4 | addition |

BC.N#Cc1ccccc1

| product | reaction energy (kJ/mol) | kind |
|---|---|---|
| CBC1C=CCC(C#N)=C1 | -3 ± 3 | addition |
| CBC1(C#N)C=CCC=C1 | 8 ± 3 | addition |
| B[C@H]1C=CC=C(C#N)[C@H]1C | 40 ± 3 |  |
| BCC1C=CCC(C#N)=C1 | 52 ± 3 | addition |
| BCC1C=CCC=C1C#N | 47 ± 3 | addition |
| BC[C@@H]1C=C[C@@H](C#N)C=C1 | 72 ± 3 | addition |

C=NSCN=S

| product | reaction energy (kJ/mol) | kind |
|---|---|---|
| C1N=[S+]C[N-]S1 | 6 ± 9 | ring closure (ring of 6) |
| C=[N+]1SCN1[S-] | 112 ± 9 | ring closure (ring of 4) |
| C=N.S=CN=S | 60 ± 9 |  |
| C=NS/C=N/S | -76 ± 9 | [1,3] hydrogen shift |

C=CC(O)C(=N)C#N

| product | reaction energy (kJ/mol) | kind |
|---|---|---|
| C/C=C/O.N#CC#N | 56 ± 2 |  |
| C/C=C\O.N#CC#N | 56 ± 2 |  |
| N=C=C=NC/C=C\O | 199 ± 2 | [3,3] sigmatropic shift |
| C=CC=O.N=C=C=N | 242 ± 2 |  |
| C=C[C@]1(O)N[C@H]1C#N | 53 ± 2 |  |
| C=CC1OC(=N)C1=N | 52 ± 2 |  |
| C=CC=O.N#CC=N | 71 ± 2 |  |
| C[C@H]1N=C(C#N)[C@@H]1O | 34 ± 2 |  |

C1=CCC=C1.CC#CC#N

| product | reaction energy (kJ/mol) | kind |
|---|---|---|
| CC1=C(C#N)[C@H]2C=C[C@@H]1C2 | -150 ± 3 | [4+2] cycloaddition |
| CC#CC(=N)C1C=CC=C1 | -31 ± 3 | addition |
| CC(=C=C=N)C1=CCC=C1 | -20 ± 3 | addition |

C/[O+]=C(/OC[SiH3])OC(C)=O

| product | reaction energy (kJ/mol) | kind |
|---|---|---|
| C/[O+]=C(/O[SiH2]C)OC(C)=O | -205 ± 3 |  |
| C/[O+]=C/OC[SiH2]OC(C)=O | -153 ± 3 |  |
| COC(OC(C)=O)[O+]1C[SiH2]1 | 47 ± 3 |  |
| C/[O+]=C(/C)OC(=O)OC[SiH3] | 6 ± 3 | [1,5] shift of a group |
| C=C(O)O/C(OC[SiH3])=[O+]\C | 84 ± 3 | [1,3] hydrogen shift |
| CC1(O)C[O+]=C(OC[SiH3])O1 | -34 ± 3 |  |